Ring closure (ring of 4): 10 computed examples (gas phase, electronic energies; closed-shell steps only)

(reaction energy; kJ/mol)
C=C/C(N)=C(\Cl)C(=O)Br → NC1=CCC1(Cl)C(=O)Br: 51 ± 3
O=C=C(CO)/N=C/CF → O=C1C(CO)=NC1CF: -15 ± 3
C=C(Cl)/C=C/OC#N → N#COC1C=C(Cl)C1: 29 ± 2
C=C1ONC(C)C1=C → CC1NOC2=C1CC2: 109 ± 2
C/C=C(\Cl)C(C)=C=O → CC1=C(Cl)C(C)C1=O: -13 ± 2
C=C(C)/C(CF)=C(\C)F → CC1=C(CF)C(C)(F)C1: 10 ± 3
C/N=N\C(Br)=N\OC → CON1C(Br)=NN1C: 79 ± 2
C=NC(=C)CC(C)(C)C → CC(C)(C)CC1=NCC1: 3 ± 3
O=C/C=C\C=C\O → O=C[C@@H]1C=C[C@@H]1O: 68 ± 1
O=C/C=C\C=C\B(O)O → O=C[C@@H]1C=C[C@@H]1B(O)O: 66 ± 3